Calculated reactions (electronic energies, gas phase; relative to separate molecules; ±0.03 eV)

C1=CC(c2c[cH:1][cH:2]o2)CC1.[ClH:3]>>C1=C[C@H](C2=C[C@@H:1]([Cl:3])[CH2:2]O2)CC1
broken Cl3-H4; formed C1-Cl3, C2-H4
barrier 1.13 eV   ΔE = -0.10 eV

C1=CC([c:1]2cc[cH:2]o2)CC1.[ClH:3]>>C1=C[C@H]([C@@H:1]2C=C[C@@H:2]([Cl:3])O2)CC1
broken Cl3-H4; formed C1-H4, C2-Cl3
barrier 1.42 eV   ΔE = -0.02 eV

C1=CC([c:1]2occ[cH:2]2)CC1.[ClH:3]>>C1=C[C@H]([C@@H:1]2OC=C[C@H:2]2[Cl:3])CC1
broken Cl3-H4; formed C1-H4, C2-Cl3
barrier 1.48 eV   ΔE = -0.01 eV

[ClH:3].c1coc(C2CC[CH:1]=[CH:2]2)c1>>c1coc([C@@H]2CC[C@H:1]([Cl:3])[CH2:2]2)c1
broken Cl3-H4; formed C1-Cl3, C2-H4
barrier 1.50 eV   ΔE = -0.77 eV

C1=CC(c2c[cH:1][cH:2]o2)CC1.[ClH:3]>>C1=C[C@H](C2=C[CH2:1][C@@H:2]([Cl:3])O2)CC1
broken Cl3-H4; formed C1-H4, C2-Cl3
barrier 1.50 eV   ΔE = -0.14 eV

[ClH:3].c1coc(C2CC[CH:1]=[CH:2]2)c1>>c1coc([C@@H]2CC[CH2:1][C@@H:2]2[Cl:3])c1
broken Cl3-H4; formed C1-H4, C2-Cl3
barrier 1.68 eV   ΔE = -0.78 eV

C1C[CH:1]=[CH:2][C@H]1[C@H]1CO1.[ClH:3]>>C1C[CH2:1][C@@H:2]([Cl:3])[C@H]1[C@H]1CO1
broken Cl3-H4; formed C1-H4, C2-Cl3
barrier 1.46 eV   ΔE = -0.80 eV

C1O[C@@H]1[C@@H]1CC[CH:1]=[CH:2]1.[ClH:3]>>C1O[C@@H]1[C@@H]1CC[C@H:1]([Cl:3])[CH2:2]1
broken Cl3-H4; formed C1-Cl3, C2-H4
barrier 1.48 eV   ΔE = -0.81 eV

C1C[CH:1]=[CH:2][C@H]1[C@H]1CO1.[ClH:3]>>C1C[C@H:1]([Cl:3])[CH2:2][C@H]1[C@H]1CO1
broken Cl3-H4; formed C1-Cl3, C2-H4
barrier 1.68 eV   ΔE = -0.80 eV